Easiest reactions found, calculated (electronic energies, gas phase; reactants and products apart; closed-shell steps only; from a machine-learned potential)

reaction, barrier, reaction energy (kcal/mol)
CC1(C#N)CCC=N1 >> C#N.CC1=NC=CC1  58.1 ± 0.6  22.9 ± 0.6
CC1(C#N)CCC=N1 >> C=C(C#N)CCC=N  72.2 ± 0.6  14.4 ± 0.6
CC1(C#N)CCC=N1 >> C.N#CC1=NC=CC1  78.3 ± 0.6  19.3 ± 0.6
CC1(C#N)CCC=N1 >> [C-]#[N+]C(C)(C#N)CC  81.6 ± 0.6  20.6 ± 0.6
CC1(C#N)CCC=N1 >> C/C=C\N=C(/C)C#N  90.0 ± 0.6  17.1 ± 0.6
CO/C=N/C(N)N([SiH3])S >> COC/N=C/N.[SiH3]N=S  48.2 ± 0.6  46.2 ± 2.1
CO/C=N/C(N)N([SiH3])S >> CO/C=N/C=N.[SiH3]NS  50.4 ± 0.6  15.5 ± 0.6
CO/C=N/C(N)N([SiH3])S >> COC=N.N=CN([SiH3])S  56.3 ± 0.6  11.8 ± 0.6
CO/C=N/C(N)N([SiH3])S >> CO/C=N/C(N)N[SiH2]S  73.5 ± 0.7  -37.4 ± 0.6
CCSC(CC)(CC)SC >> C=S.CCSC(CC)CC  65.4 ± 2.1  26.1 ± 0.7
CCSC(CC)(CC)SC >> CC[C-](CC)[S+](CC)SC  65.6 ± 2.1  36.8 ± 0.7
CSC(C)/N=C(/C)C#N >> C/C=N/C(C)=C=NSC  54.4 ± 2.1  33.8 ± 0.6
CSC(C)/N=C(/C)C#N >> C=C(C#N)NC(C)SC  69.5 ± 0.6  4.4 ± 0.6
CSC(C)/N=C(/C)C#N >> CSC1(C)N=C(C)C1=N  95.0 ± 0.6  16.2 ± 0.6
CSC(C)/N=C(/C)C#N >> CSC1CN[C]C(C)=N1  97.4 ± 0.6  37.7 ± 0.6
C1OCS[SiH2]1.O=CC1OC1=O >> O=C1O[C@H]1CO[Si@@H]1COCS1  28.0 ± 0.8  -49.1 ± 0.8
S=C=C1C[C@]2(N=S)N[C@H]12 >> [S+]#CC1=CN/C(=N\[S-])C1  2.9 ± 2.1  -39.1 ± 2.1
S=C=C1C[C@]2(N=S)N[C@H]12 >> [S+]#CC1=CN/C(=N/[S-])C1  3.0 ± 2.1  -40.3 ± 2.1
CC[Si@H](C)[C@H]1CN1 >> C=CN[SiH](C)CC  54.0 ± 0.5  -31.1 ± 0.5
CC[Si@H](C)[C@H]1CN1 >> CC[Si-](C)C1C[NH2+]1  59.0 ± 0.5  53.3 ± 0.5
CC[Si@H](C)[C@H]1CN1 >> C=NC[SiH](C)CC  67.1 ± 0.5  -9.4 ± 0.5
CC[Si@H](C)[C@H]1CN1 >> CC[Si@H]1NC[C@@H]1C  82.9 ± 0.5  -21.6 ± 0.5
CCC(O)(O)CN >> CCC(=O)CN.O  48.1 ± 0.5  11.3 ± 0.5
CCC(O)(O)CN >> CC/C(O)=C\N.O  72.3 ± 0.5  23.6 ± 0.5
CCC(O)(O)CN >> CC/C(O)=C/N.O  74.7 ± 0.5  18.1 ± 0.5
CCC(O)(O)CN >> C/C=C(\O)CN.O  74.8 ± 0.5  19.7 ± 0.5
CCC(O)(O)CN >> CC(O)(CN)CO  105.4 ± 0.5  7.4 ± 0.5